Calculated reaction path (gas phase, no zero-point energy; ±0.5 kcal/mol)

C#CB(S)C(O)Cl → C#CB(S)C=O.Cl (loss of hydrogen chloride)

11
reactant, positions in Å
C 2.5 -1.1 -0.3
C 1.5 -0.6 -0.5
B 0.2 0.2 -0.6
S -0.1 1.0 -2.1
C -0.9 0.0 0.6
O -0.3 0.6 1.7
Cl -2.5 0.8 0.2
H 3.5 -1.6 -0.2
H -1.4 1.5 -1.8
H -1.2 -1.0 0.7
H -0.8 0.4 2.5

11
transition state, 32.9 kcal/mol above the reactant
C 2.9 -1.2 -0.4
C 1.8 -0.7 -0.5
B 0.5 -0.0 -0.5
S -0.1 0.9 -1.9
C -0.6 -0.1 0.6
O -0.5 0.7 1.6
Cl -3.0 1.0 0.5
H 3.8 -1.7 -0.4
H -1.3 1.2 -1.4
H -1.5 -0.8 0.6
H -1.5 0.8 1.9

11
product, +6.2 kcal/mol relative to the reactant
C 2.5 -1.9 -0.4
C 1.7 -1.0 -0.6
B 0.8 0.2 -0.7
S 1.0 1.5 -1.8
C -0.5 0.2 0.3
O -1.3 1.1 0.2
Cl -3.4 0.3 2.5
H 3.2 -2.7 -0.3
H -0.1 2.1 -1.5
H -0.7 -0.6 0.9
H -2.6 0.8 1.5

Bond lengths, start to saddle to product (Å; atoms in order): C5-Cl7 1.82, 2.67, 3.59; O6-H11 0.96, 1.01, 1.86; Cl7-H11 2.80, 2.07, 1.29